Loss of hydrogen, calculated (electronic energies, gas phase; products apart; closed-shell steps only)

(barrier, reaction energy; eV)
CC(CC=O)OBS>>CC1CC(=O)B(S)O1.[H][H]  2.53 ± 0.02  +0.53 ± 0.02
C/C=C(\C)BP>>C=CC(=C)BP.[H][H]  2.92 ± 0.02  +1.62 ± 0.02
COC([SiH3])N(C)C>>CN(C)C1OC[SiH2]1.[H][H]  3.61 ± 0.02  +1.29 ± 0.02
C[C@@](N)(F)[C@@H](N)O>>CC(N)(F)C(N)=O.[H][H]  3.70 ± 0.02  +0.60 ± 0.02
C#CNCO>>C#CNC=O.[H][H]  3.73 ± 0.02  +0.66 ± 0.02
C/C=C(/C)CC>>C=CC(=C)CC.[H][H]  3.97 ± 0.01  +1.49 ± 0.01